Calculated barriers for different R in [R]CN=C=S with hydrogen sulfide (addition) (electronic energies, gas phase; relative to separate molecules; lowest routes found; from a machine-learned potential)

R = trimethylsilyl: C[Si](C)(C)CN=C=S.S → C[Si](C)(C)CNC(=S)S

| R | barrier (kJ/mol) | reaction energy (kJ/mol) |
|---|---|---|
| mercapto | 160 ± 2 | -63 ± 2 |
| 4-cyanophenyl | 160 ± 4 | -60 ± 4 |
| methyl | 161 ± 2 | -57 ± 2 |
| difluoromethyl | 161 ± 2 | -67 ± 2 |
| trimethylsilyl | 162 ± 3 | -51 ± 3 |
| fluoromethyl | 162 ± 2 | -63 ± 2 |
| silyl | 164 ± 2 | -56 ± 2 |
| methoxymethyl | 165 ± 2 | -60 ± 2 |
| methylsulfonyl | 168 ± 3 | -63 ± 3 |
| dihydroxyboryl | 177 ± 2 | -45 ± 2 |